Easiest reactions found, calculated (gas phase, no zero-point energy; reactants and products apart)

{
 "reactant": "C=C1SCSS1.O[C@@H]1C[C@]1(S)Br",
 "reactions_kj_mol": [
  {
   "product": "C[C@@]1(S[C@]2(Br)C[C@H]2O)SCSS1",
   "reaction_energy": -98,
   "barrier": 132,
   "error": 9,
   "type": "addition"
  },
  {
   "product": "C[C-]1SCS[S+]1OC1CC1(S)Br",
   "reaction_energy": 97,
   "barrier": 162,
   "error": 4,
   "type": "addition"
  },
  {
   "product": "C[C@@]1(O[C@@H]2C[C@]2(S)Br)SCSS1",
   "reaction_energy": -79,
   "barrier": 177,
   "error": 4,
   "type": "addition"
  },
  {
   "product": "S[C@]1(Br)C[C@H]1OC[C@H]1SCSS1",
   "reaction_energy": -64,
   "barrier": 293,
   "error": 4,
   "type": "addition"
  }
 ]
}

{
 "reactant": "CCOC(N)(OC)PF",
 "reactions_kj_mol": [
  {
   "product": "CCOC(=N)PF.CO",
   "reaction_energy": 28,
   "barrier": 189,
   "error": 3,
   "type": "loss of methanol"
  },
  {
   "product": "CCO/C(N)=P/F.CO",
   "reaction_energy": 36,
   "barrier": 205,
   "error": 3,
   "type": "loss of methanol"
  },
  {
   "product": "CCOC(=N)OC.FP",
   "reaction_energy": 35,
   "barrier": 206,
   "error": 3
  },
  {
   "product": "CCO.COC(=N)PF",
   "reaction_energy": 28,
   "barrier": 217,
   "error": 3,
   "type": "loss of ethanol"
  },
  {
   "product": "CCO.CO/C(N)=P/F",
   "reaction_energy": 38,
   "barrier": 219,
   "error": 3,
   "type": "loss of ethanol"
  },
  {
   "product": "CCO/C(N)=P\\F.CO",
   "reaction_energy": 58,
   "barrier": 220,
   "error": 3,
   "type": "loss of methanol"
  },
  {
   "product": "CCO.CO/C(N)=P\\F",
   "reaction_energy": 59,
   "barrier": 225,
   "error": 3,
   "type": "loss of ethanol"
  },
  {
   "product": "C=C.COC(N)(O)PF",
   "reaction_energy": 68,
   "barrier": 294,
   "error": 3,
   "type": "loss of ethylene"
  }
 ]
}

{
 "reactant": "CC[C@@]1(C)[C@@H](O)SC(=S)[C@@H]1C",
 "reactions_kj_mol": [
  {
   "product": "CC[C@@](C)(C=O)[C@@H](C)C(=S)S",
   "reaction_energy": 65,
   "barrier": 191,
   "error": 3
  },
  {
   "product": "C=C(CC)C(O)S/C(S)=C/C",
   "reaction_energy": 130,
   "barrier": 259,
   "error": 3
  },
  {
   "product": "CC[C@](C)(C(C)=C=S)[C@@H](O)S",
   "reaction_energy": 128,
   "barrier": 294,
   "error": 3
  },
  {
   "product": "CC[C@]1(C)[C@@H](C)[C@]2(S)O[C@H]1S2",
   "reaction_energy": 118,
   "barrier": 308,
   "error": 3
  },
  {
   "product": "C=CC(=S)S[C@H](O)[C@H](C)CC",
   "reaction_energy": 80,
   "barrier": 390,
   "error": 9
  },
  {
   "product": "CC/C(C)=C(\\C)C(=S)SCO",
   "reaction_energy": 81,
   "barrier": 445,
   "error": 3
  }
 ]
}

{
 "reactant": "C/C=C1/CCC(=S)CN1CC",
 "reactions_kj_mol": [
  {
   "product": "C=C1CN(CC)C(=C)C(C)S1",
   "reaction_energy": 7,
   "barrier": 163,
   "error": 3,
   "type": "[3,3] sigmatropic shift"
  },
  {
   "product": "C=C.CCC1=NCC(=S)CC1",
   "reaction_energy": 53,
   "barrier": 209,
   "error": 3,
   "type": "loss of ethylene"
  },
  {
   "product": "C/C=C/CCC(=S)/C=N\\CC",
   "reaction_energy": 59,
   "barrier": 400,
   "error": 9
  }
 ]
}

{
 "reactant": "COC(=C=CO)OC",
 "reactions_kj_mol": [
  {
   "product": "COC(=CC=O)OC",
   "reaction_energy": -128,
   "barrier": 137,
   "error": 1,
   "type": "[1,3] hydrogen shift"
  },
  {
   "product": "CO.COC#CC=O",
   "reaction_energy": 87,
   "barrier": 185,
   "error": 1,
   "type": "loss of methanol"
  },
  {
   "product": "COC(=O)/C(C)=C/O",
   "reaction_energy": -246,
   "barrier": 225,
   "error": 1,
   "type": "[1,3] shift of a group"
  },
  {
   "product": "C#CC(O)(OC)OC",
   "reaction_energy": -17,
   "barrier": 240,
   "error": 1,
   "type": "[1,3] shift of a group"
  }
 ]
}

{
 "reactant": "O=C1CC12OC2=O",
 "reactions_kj_mol": [
  {
   "product": "C=C=C=O.O=C=O",
   "reaction_energy": -205,
   "barrier": 34,
   "error": 1,
   "type": "loss of carbon dioxide"
  },
  {
   "product": "O=C1CC1=O.[C-]#[O+]",
   "reaction_energy": -33,
   "barrier": 85,
   "error": 1,
   "type": "retro-[2+1] cycloaddition"
  }
 ]
}

{
 "reactant": "C/C=C1\\NCCC(=S)O1",
 "reactions_kj_mol": [
  {
   "product": "CC=C=NCCC(=O)S",
   "reaction_energy": 38,
   "barrier": 173,
   "error": 3
  },
  {
   "product": "CC1C(=O)NCCC1=S",
   "reaction_energy": -116,
   "barrier": 202,
   "error": 3,
   "type": "[1,3] shift of a group"
  },
  {
   "product": "CC=C=NCCC(O)=S",
   "reaction_energy": 47,
   "barrier": 212,
   "error": 3
  },
  {
   "product": "C/C=C1\\NCC=C(S)O1",
   "reaction_energy": 38,
   "barrier": 244,
   "error": 3,
   "type": "[1,3] hydrogen shift"
  },
  {
   "product": "CCC(=O)NCC=C=S",
   "reaction_energy": -21,
   "barrier": 265,
   "error": 3
  },
  {
   "product": "C=CC(=S)OC(=N)CC",
   "reaction_energy": 13,
   "barrier": 278,
   "error": 3
  },
  {
   "product": "C/C=C(/O)NCC=C=S",
   "reaction_energy": 91,
   "barrier": 313,
   "error": 3
  }
 ]
}

{
 "reactant": "CN1C[C@@H]2C[C@@]1(C)C2=C=S",
 "reactions_kj_mol": [
  {
   "product": "CC1=C2C(=S)CC2CN1C",
   "reaction_energy": -67,
   "barrier": 138,
   "error": 9,
   "type": "[1,3] shift of a group"
  },
  {
   "product": "C=[N+]1C[C@@H]2C[C@@]1(C)/C2=C/[S-]",
   "reaction_energy": 71,
   "barrier": 165,
   "error": 3,
   "type": "[1,5] hydrogen shift"
  }
 ]
}